Loss of water: 10 computed examples (gas phase, electronic energies; products apart, ions in contact; closed-shell steps only; from a machine-learned potential)

barrier, reaction energy in kJ/mol
COC(=C=N)NO | COC(=N)C#N.O | 135 ± 9 | -275 ± 2
ON1CCC[SiH](O)C1 | C=[N+]1CCC[SiH]1[O-].O | 166 ± 3 | -41 ± 2
CC1=CC[C@](N)(O)[C@@]1(N)O | CC1=C(N)C(N)(O)C=C1.O | 230 ± 3 | 84 ± 3
CC1=CC[C@](N)(O)[C@@]1(N)O | CC1=CCC(=N)C1(N)O.O | 247 ± 3 | 64 ± 3
CC/C(=C\NCO)OC | C=N/C=C(\CC)OC.O | 249 ± 3 | 34 ± 3
COC(CN)NC(=O)O | COC(CN)N=C=O.O | 252 ± 3 | 94 ± 3
O=C(/C(Cl)=N/NS)C(O)CCl | O.O=C(/C=C\Cl)/C(Cl)=N/NS | 301 ± 3 | 70 ± 3
C[C@H](O)[C@H](O)CS | C=CC(O)CS.O | 303 ± 2 | 74 ± 2
CCC=C=CC(C)O | CC=C=C=CCC.O | 304 ± 1 | 84 ± 1
CC(C)C(=[NH2+])CCC(=O)O | CC(C)C(=[NH2+])CC=C=O.O | 347 ± 3 | 151 ± 3